Isomers by computed energy, kJ/mol (gas phase, electronic energies; best shapes found; ±3 kJ/mol)

isomer,energy
C/C=C1\CCNC1(C)O,0
C=NC(C)(O)C(=C)CC,73
C=N[C@]1(C)O[C@]1(C)CC,90

isomer,energy
FC#C/N=N/C=C/Cl,0
FC#CN1N=CC1Cl,46
F/C=[C-]/[N+]1=C(Cl)C=N1,119

isomer,energy
C/C=C/N(C)C(S)NC,0
CC/C=[N+](\C)C([S-])NC,52
CC/C=[N+](/C)C([S-])NC,57
C/C=C/[NH+](C)C([S-])NC,79

isomer,energy
NC/C=C1\CCC(N)=C1Br,0
NCCC1=CCC(N)=C1Br,7
NCCC1=C(Br)C(N)=CC1,9
NC1=CC[C@]2(CCN2)[C@@H]1Br,50

isomer,energy
C#C/N=C\C1=NCSC1,0
C#CN=C=C1CSCN1,106
C=C=N[C]C1=NCSC1,110
C#CN=C=C(CS)N=C,154

isomer,energy
C=C/C(N)=C(/CC)C(=C)N,0
C=C/C(N)=C(\CC)C(=C)N,2
C=C(N)C(=C\C)/C(N)=C\C,5